Easiest computed reactions found for N=C=NCC1CO1, by partner (gas phase, no zero-point energy; relative to the pair in contact; products in contact; ±3 kJ/mol)

methanethiolate: CS.[N-]=C=NCC1CO1, barrier 1 kJ/mol, ΔE -18 kJ/mol
cyanomethanide: N#CCCC1CN=C([NH-])O1, barrier 37 kJ/mol, ΔE -270 kJ/mol
chloride: [NH-]C1=NCC(CCl)O1, barrier 65 kJ/mol, ΔE -38 kJ/mol
borohydride: B.N=C=NCCC[O-], barrier 89 kJ/mol, ΔE +15 kJ/mol
bromide: N=C=NCC(Br)C[O-], barrier 94 kJ/mol, ΔE +77 kJ/mol